Easiest reactions found, calculated (gas phase, no zero-point energy; reactants and products apart)

Reactions of C=CN1[C@H](Cl)C[C@]1(C)O

| product | barrier (kcal/mol) | reaction energy (kcal/mol) | kind |
|---|---|---|---|
| C/C=N/C(Cl)CC(C)=O | 29.9 ± 0.6 | -16.0 ± 0.6 |  |
| C=CN1C=CC1(C)O.Cl | 31.4 ± 0.7 | 30.9 ± 0.6 | loss of hydrogen chloride |
| C/C=N\C(Cl)CC(C)=O | 39.6 ± 0.6 | -11.6 ± 0.6 |  |
| C=CNC(Cl)CC(C)=O | 44.6 ± 0.6 | -11.5 ± 0.6 |  |
| C=C(O)CC(Cl)/N=C\C | 46.0 ± 0.7 | -2.0 ± 0.6 |  |
| C=C(O)CC(Cl)/N=C/C | 49.7 ± 0.6 | -1.8 ± 0.6 |  |
| C=CN1C(C)=CC1Cl.O | 67.4 ± 0.6 | 27.6 ± 0.6 | loss of water |
| C=CN(C=C)C(C)(O)Cl | 68.4 ± 0.6 | 4.2 ± 0.6 |  |

Reactions of C=CC1CC1=S.C=CCNNC

| product | barrier (kcal/mol) | reaction energy (kcal/mol) | kind |
|---|---|---|---|
| CNN/C=C\CCCC1CC1=S | 37.1 ± 0.8 | -29.2 ± 0.8 | addition |
| CNNCCCC/C=C1\CC1=S | 39.0 ± 0.8 | -18.1 ± 0.8 | addition |
| CNNCC(C)C/C=C1/CC1=S | 39.0 ± 0.9 | -20.7 ± 0.8 | addition |

Reactions of OC(O)=C=CCS

| product | barrier (kcal/mol) | reaction energy (kcal/mol) | kind |
|---|---|---|---|
| OC(=[OH+])/C=C/C[S-] | 21.3 ± 0.5 | 16.3 ± 2.1 | [1,4] hydrogen shift |
| O=C(O)/C=C/CS | 33.5 ± 0.5 | -44.9 ± 0.5 | [1,3] hydrogen shift |
| C#CC(O)O.C=S | 47.4 ± 0.5 | 29.6 ± 0.5 |  |
| C=CC(S)=C(O)O | 56.6 ± 0.6 | -27.0 ± 0.5 | [1,3] shift of a group |
| OC(O)=C/C=C/S | 60.6 ± 0.5 | -22.8 ± 0.5 | [1,3] hydrogen shift |
| OC(O)C1=CCS1 | 70.3 ± 0.6 | -16.1 ± 0.5 |  |

Reactions of CC[C@](C)(N)[C@@H](N)S

| product | barrier (kcal/mol) | reaction energy (kcal/mol) | kind |
|---|---|---|---|
| CC[C@](C)(N)[C@@H]([NH3+])[S-] | 32.4 ± 0.6 | 15.2 ± 0.6 | [1,3] hydrogen shift |
| CCC(C)(N)C=N.S | 38.8 ± 0.6 | 15.9 ± 0.6 | loss of hydrogen sulfide |
| CCC(C)N.NC=S | 71.0 ± 0.6 | 8.9 ± 0.6 |  |
| CCC(C)N.N=CS | 100.9 ± 0.6 | 20.0 ± 0.6 |  |